Calculated reaction path (gas phase, no zero-point energy; ±0.8 kcal/mol)

C=C1CC=CN(C)O1 → C/N=C/C1CC(=O)C1 ([3,3] sigmatropic shift)

Start (Å)
C 2.50 0.80 0.02
C 1.18 0.61 0.05
C 0.15 1.60 -0.40
C -0.97 0.88 -1.09
C -1.39 -0.24 -0.51
N -0.74 -0.63 0.68
C -1.00 -2.00 1.08
O 0.71 -0.61 0.47
H 2.90 1.72 -0.36
H 3.19 0.04 0.36
H 0.62 2.35 -1.02
H -0.25 2.09 0.49
H -1.40 1.25 -2.01
H -2.21 -0.85 -0.85
H -0.48 -2.20 2.01
H -0.67 -2.71 0.32
H -2.07 -2.09 1.24

Saddle point (Å), 16.2 kcal/mol above the start
C 0.67 2.10 -1.25
C 0.40 1.34 -0.14
C 1.54 0.49 0.47
C 1.29 -0.76 -0.27
C 0.05 -1.34 -0.10
N -0.72 -0.84 0.86
C -2.12 -1.19 0.81
O -0.75 1.21 0.38
H 1.70 2.28 -1.53
H -0.11 2.68 -1.71
H 1.35 0.40 1.54
H 2.52 0.92 0.27
H 1.93 -1.05 -1.09
H -0.33 -2.07 -0.81
H -2.69 -0.42 1.34
H -2.51 -1.28 -0.21
H -2.26 -2.14 1.33

Product (Å), -35.9 kcal/mol from the start
C 0.30 1.67 -0.98
C 0.73 2.34 0.33
C 1.03 1.00 1.00
C 0.86 0.34 -0.38
C -0.06 -0.83 -0.47
N -0.65 -1.30 0.55
C -1.55 -2.42 0.34
O 0.86 3.48 0.66
H 0.76 2.06 -1.88
H -0.78 1.66 -1.09
H 0.24 0.70 1.69
H 2.00 0.92 1.49
H 1.82 0.08 -0.85
H -0.23 -1.25 -1.47
H -2.54 -2.16 0.73
H -1.65 -2.70 -0.72
H -1.19 -3.27 0.91

Changing bonds at start, saddle and product (Å; atoms numbered as listed): N6–O8 1.46, 2.10, 5.02; C1–C4 3.65, 3.08, 1.56


C=CCC(O)(OO)OP(=O)([O-])O → O=P([O-])(O)OC1(O)CC1COO

Start (Å)
C 0.80 -1.02 0.46
C -0.19 -0.09 -0.23
O -1.01 -0.80 -1.07
O 0.56 0.88 -0.91
P -0.27 2.13 -1.58
O -0.45 3.16 -0.53
O 0.84 2.66 -2.61
O -1.41 1.53 -2.34
C 0.13 -2.17 1.13
C 0.28 -2.49 2.41
H 1.35 -0.42 1.18
H 1.48 -1.37 -0.31
H 0.73 2.16 -3.43
H -1.42 -0.11 -1.65
H -0.53 -2.77 0.50
H -0.22 -3.34 2.84
H 0.90 -1.89 3.06
O -1.08 0.52 0.70
O -0.33 1.44 1.53
H -0.35 2.23 0.93

Saddle point (Å), 65.4 kcal/mol above the start
C 1.03 -1.50 -0.09
C 0.13 -0.41 -0.59
O -0.89 -0.76 -1.29
O 0.61 0.81 -0.69
P -0.31 2.13 -1.19
O -0.65 2.90 0.01
O 0.81 2.91 -2.02
O -1.32 1.56 -2.13
C 0.32 -2.34 0.95
C -0.09 -1.46 1.99
H 1.92 -1.01 0.32
H 1.32 -2.08 -0.97
H 0.83 2.57 -2.92
H -1.29 0.08 -1.71
H -0.48 -2.96 0.53
H -0.82 -1.84 2.70
H 0.70 -0.89 2.48
O -0.84 -0.20 1.28
O -0.53 1.01 2.06
H -0.65 1.71 1.38

Product (Å), +19.8 kcal/mol from the start
C 1.19 -1.84 -0.12
C 0.41 -0.78 -0.81
O -0.12 -1.10 -2.05
O 0.91 0.51 -0.71
P -0.14 1.76 -0.89
O -0.37 2.41 0.42
O 0.79 2.77 -1.73
O -1.25 1.27 -1.75
C -0.18 -1.42 0.41
C -0.24 -0.66 1.70
H 2.05 -1.51 0.44
H 1.27 -2.80 -0.62
H 0.79 2.47 -2.64
H -0.77 -0.38 -2.19
H -0.99 -2.11 0.22
H -0.09 -1.32 2.57
H 0.53 0.11 1.71
O -1.52 -0.05 1.77
O -1.38 1.16 2.54
H -1.07 1.75 1.81

Bond lengths, start to saddle to product (Å; atoms in order): C2–O18 1.43, 2.12, 3.30; C2–C9 2.51, 2.47, 1.50; C10–O18 3.72, 1.63, 1.42


C/C=C(\C=N)CC(=N)C(C)=O → C=C(C=N)CC.CC(=O)C#N

Start (Å)
C 1.49 2.23 2.39
C 0.49 1.84 1.34
C -0.02 0.62 1.09
C 0.37 -0.57 1.85
N -0.13 -1.71 1.54
C -1.00 0.40 -0.02
C -0.40 -0.31 -1.21
N 0.83 -0.32 -1.54
C -1.36 -1.02 -2.12
C -0.78 -1.91 -3.18
O -2.55 -0.85 -1.98
H 1.03 2.93 3.09
H 1.87 1.39 2.96
H 2.33 2.75 1.93
H 0.14 2.65 0.72
H 1.07 -0.45 2.67
H 0.23 -2.44 2.16
H -1.41 1.36 -0.36
H -1.85 -0.19 0.33
H 1.38 0.22 -0.87
H -0.15 -1.32 -3.85
H -0.14 -2.66 -2.73
H -1.59 -2.38 -3.74

Saddle point (Å), 44.5 kcal/mol above the start
C 1.87 1.79 1.89
C 0.78 1.62 0.86
C -0.28 0.64 1.08
C -0.16 -0.41 2.08
N -0.92 -1.45 2.05
C -1.21 0.48 0.02
C -0.32 -0.11 -1.32
N 0.78 0.26 -1.66
C -1.22 -1.06 -2.12
C -0.49 -2.00 -3.03
O -2.42 -0.99 -2.04
H 1.47 2.14 2.84
H 2.41 0.86 2.08
H 2.60 2.52 1.55
H 0.36 2.58 0.56
H 0.59 -0.25 2.86
H -0.69 -2.06 2.83
H -1.57 1.41 -0.42
H -2.00 -0.24 0.18
H 1.21 1.23 -0.13
H 0.15 -1.43 -3.70
H 0.17 -2.64 -2.42
H -1.20 -2.61 -3.58

Product (Å), +13.6 kcal/mol from the start
C 1.18 2.27 2.37
C 0.85 1.87 0.93
C -0.12 0.73 0.86
C 0.42 -0.61 1.18
N -0.10 -1.68 0.72
C -1.41 0.88 0.55
C 0.32 -0.41 -2.23
N 1.34 0.13 -2.21
C -0.98 -1.12 -2.29
C -0.89 -2.61 -2.45
O -2.01 -0.49 -2.26
H 0.28 2.59 2.89
H 1.61 1.44 2.93
H 1.90 3.09 2.40
H 0.43 2.72 0.40
H 1.31 -0.63 1.82
H 0.41 -2.49 1.07
H -1.81 1.85 0.29
H -2.08 0.03 0.55
H 1.77 1.60 0.41
H -0.37 -2.83 -3.38
H -0.30 -3.01 -1.63
H -1.88 -3.03 -2.45

Bond lengths, start to saddle to product (Å; atoms in order): C6–C7 1.51, 1.72, 3.51; N8–H20 1.02, 1.85, 3.03; C2–H20 2.88, 1.14, 1.09